Calculated reaction energies (gas phase, no zero-point energy; products apart; closed-shell steps only; from a machine-learned potential, ±0.8 kcal/mol)

Reactions of CCC1(CC)CSCC1(C)O

| product | reaction energy (kcal/mol) | kind |
|---|---|---|
| CCC1(CC)CSC=C1C.O | 9.9 | loss of water |
| CCC(C)(CC)C(C)(O)C=S | 17.8 |  |
| CCC(CC)(CSC)C(C)=O | 6.2 |  |
| C.CCC1(CC)CSCC1=O | 6.0 | loss of methane |
| CCC(CC)CSCC(C)=O | 5.4 |  |
| C.CCC1(CC)CSC=C1O | 17.5 | loss of methane |


Reactions of NN(CO)C1(N)CC1

| product | reaction energy (kcal/mol) | kind |
|---|---|---|
| C=O.NNC1(N)CC1 | 22.3 | loss of formaldehyde |
| N=C1CC1.NNCO | 32.8 |  |